Computed reactant, transition state and product (gas phase, no zero-point energy; from a machine-learned potential, ±0.7 kcal/mol)

C=C(Cl)C1(C(F)CC)CC1 → C=C(Cl)C1(/C=C/C)CC1.F (loss of hydrogen fluoride)

22
reactant, positions in Å
C -2.2 -1.4 1.6
C -1.4 -0.4 1.5
Cl -1.8 1.1 2.3
C -0.2 -0.3 0.7
C -0.3 0.5 -0.5
F -1.1 -0.2 -1.4
C 1.0 0.9 -1.2
C 0.7 1.7 -2.5
C 1.1 -0.4 1.5
C 0.7 -1.5 0.7
H -3.1 -1.4 2.2
H -2.0 -2.3 1.1
H -0.9 1.4 -0.3
H 1.6 0.1 -1.4
H 1.5 1.6 -0.5
H 0.2 1.1 -3.2
H 1.6 2.0 -3.0
H 0.1 2.6 -2.3
H 1.0 -0.4 2.6
H 2.0 0.2 1.1
H 1.2 -1.7 -0.3
H 0.4 -2.4 1.2

22
transition state, 58.5 kcal/mol above the reactant
C -2.1 -1.6 1.4
C -1.5 -0.5 1.4
Cl -2.3 1.0 2.0
C -0.2 -0.2 0.8
C -0.2 0.5 -0.5
F -0.9 -0.9 -1.7
C 0.9 0.7 -1.4
C 0.9 1.9 -2.3
C 1.0 0.1 1.7
C 0.9 -1.2 1.0
H -3.1 -1.7 1.9
H -1.7 -2.5 1.0
H -1.1 1.1 -0.7
H 0.3 -0.3 -1.9
H 1.9 0.3 -1.0
H -0.1 2.1 -2.7
H 1.5 1.7 -3.2
H 1.3 2.8 -1.8
H 0.7 0.1 2.7
H 1.7 0.8 1.3
H 1.6 -1.4 0.2
H 0.7 -2.1 1.6

22
product, 8.5 kcal/mol relative to the reactant
C -2.1 -1.5 1.4
C -1.5 -0.4 1.4
Cl -2.3 1.1 2.0
C -0.2 -0.1 0.8
C -0.2 0.8 -0.4
F -0.2 -1.7 -2.3
C 0.9 1.0 -1.2
C 0.8 1.9 -2.4
C 1.0 0.1 1.8
C 0.9 -1.2 1.0
H -3.1 -1.6 1.9
H -1.6 -2.4 1.0
H -1.1 1.2 -0.6
H -0.1 -0.9 -1.8
H 1.8 0.6 -1.0
H -0.2 2.3 -2.5
H 1.1 1.4 -3.3
H 1.5 2.7 -2.3
H 0.7 -0.0 2.9
H 1.7 0.8 1.6
H 1.6 -1.3 0.2
H 0.6 -2.1 1.5

Changing bonds at start, saddle and product (Å; atoms numbered as listed): C5–F6 1.40, 2.02, 3.11; C7–H14 1.09, 1.26, 2.22; F6–H14 2.68, 1.36, 0.93